Loss of water, calculated (electronic energies, gas phase; products apart; closed-shell steps only; ±0.5 kcal/mol)

reaction energy, barrier in kcal/mol
OCC(O)(O)NO → O.ONC1(O)CO1: 30.6, 74.8
CC(O)(O)SS → CC(=O)SS.O: 3.1, 43.0
C/C=C\C(=O)N(O)CCC → C/C=C\C(=O)/N=C\CC.O: -16.2, 71.8
CC(O)(CF)CCN → C=C(CF)CCN.O: 18.3, 70.2
C/C=N/C(Cl)CO → C=C(Cl)/N=C/C.O: 11.9, 71.7
C[C@@H](S)C#C[C@H](C)NO → CC(=N)C#CC(C)S.O: -29.5, 60.5